Calculated relative energies of isomers, kcal/mol (gas phase, electronic energies; best shapes found; ±0.6 kcal/mol)

CCN=C=CC(=O)F < CCN=C=C(F)C=O < CC/N=C1\[C@@H]2O[C@]12F
0.0, 29.9, 87.8

---

C=Cc1onc(S)c1C < C=c1c(S)no/c1=C/C < C=C[C@@]12C[C@@H]1C(S)=NO2 < C=C=C=C(C)/C(S)=N\O
0.0, 16.9, 32.0, 54.7